Computed reactions, easiest found (electronic energies, gas phase; reactants and products apart; from a machine-learned potential, ±0.8 kcal/mol)

N=COC=C=O.OC1=C2CC12O
* N=COC=C=O.O=C1[C@H]2C[C@@]12O, Ea = 3 kcal/mol, ΔE -29 kcal/mol
* N[C@H](OC=C=O)[C@@]1(O)C2=C[C@]21O, Ea = 31 kcal/mol, ΔE -15 kcal/mol  (addition)
* N=CO[C@H](C=O)[C@]1(O)C2=C[C@@]21O, Ea = 33 kcal/mol, ΔE -35 kcal/mol  (addition)

B[C@H]1C[C@@]1(N)OC
* COC(=[NH2+])C1[BH2-]C1, Ea = 18 kcal/mol, ΔE -10 kcal/mol  ([1,3] shift of a group)
* BC1CC1=N.CO, Ea = 63 kcal/mol, ΔE 26 kcal/mol  (loss of methanol)